[3,3] sigmatropic shift: 10 computed examples (gas phase, electronic energies; closed-shell steps only)

barrier, reaction energy in eV
N#CC(=C=S)N1CC1C=O>>N#CC1=NCC=COC1=S  0.74 ± 0.03  -1.01 ± 0.03
C#COC(N)=C=C>>NC#CCC=C=O  0.90 ± 0.02  -1.65 ± 0.02
C=C(F)N(N)C(O)N=O>>N/N=C(\F)CO/N=C\O  1.05 ± 0.03  -1.17 ± 0.03
C#CC1=NCC1=C=S>>C1=C=NCC#CSC=1  1.13 ± 0.03  0.31 ± 0.03
C=C1CCC(=C=O)OC1C>>C/C=C1/CCC(=O)C(=O)C1  1.26 ± 0.02  -1.21 ± 0.02
CC(N)(NC=N)C1=CON1>>C/C(N)=C1/NOC1NC=N  1.68 ± 0.03  -0.29 ± 0.03
C=NCC(C)(C=N)CC>>C=NCN/C=C(/C)CC  1.77 ± 0.03  0.27 ± 0.03
BN1CSC(=C=O)S1>>C=[N+]1[BH2-]C(=O)C(=S)S1  1.80 ± 0.03  0.31 ± 0.02
O=C1OCC1Oc1ccccc1>>O=C1C=CC=CC1OC1=CCO1  2.99 ± 0.02  2.30 ± 0.02
C#CCC1COC1=O>>C=C=COC1=CCO1  3.01 ± 0.01  2.01 ± 0.01